Isomers by computed energy, kcal/mol (gas phase, electronic energies; best shapes found; ±0.6 kcal/mol)

isomer,energy
CCO/C(Cl)=N/CO,0.0
CCN(OC)C(=O)Cl,22.1
CCO/C(Cl)=N/OC,38.6

isomer,energy
N#C/C(Cl)=C\C=O,0.0
N=C1C(=O)C=C1Cl,12.2
N#CC(Cl)=C=CO,23.8
O=C/N=C1C=C\1Cl,39.9
ClC12C=COC1=N2,66.3

isomer,energy
C=COPC(N)=O,0.0
N/C(CC=O)=[PH+]/[O-],15.4
N[C@@]12C[C@@H](OP1)O2,20.1
NC(=O)C/C=[O+]\[PH-],30.6

isomer,energy
CC1=CC(F)[O+]=C(C)O1,0.0
CC(=O)/[O+]=C(C)\C=C\F,10.5
CC(=[OH+])OC(C)=C=CF,34.8

isomer,energy
CC(O)(Cl)CO,0.0
C[C@@H](O)[C@@H](O)Cl,1.8
OCC(O)CCl,8.2

isomer,energy
C=C(Cl)/C=C(\C)C=O,0.0
C=C(Cl)/C(C=O)=C\C,2.2
CC(Cl)=C=C(C)C=O,11.2
C=C(Cl)C1=C(C)C1O,35.6
C=C1/C(=C(/C)Cl)C1O,39.4
C=C1/C(=C(\C)Cl)C1O,39.8
CC1=CC/1=C(/Cl)CO,45.5

isomer,energy
CCc1ccnc(Cl)n1,0.0
C/C=C1/C=CN=C(Cl)N1,17.0
ClC1=NC2(C=CN1)CC2,33.1
Cl[C@@H]1N=C[C@H]2CCC2=N1,40.7
CCC1(Cl)C=CN=C=N1,60.9

isomer,energy
COc1ccnc(C)n1,0.0
C=C1N=C(OC)C=CN1,21.7
C=C1N=CCC(OC)=N1,25.4
C=C1N=CC=C(OC)N1,28.8
COC1=NC2CN2C=C1,48.2

isomer,energy
C/C=C/CC(C)C(=O)SC,0.0
C/C=C\CC(C)C(=O)SC,1.2
CC[C@@H]1C[C@@]1(C)C(=O)SC,3.7
CC/C=C/C(C)=C(\O)SC,15.7
C/C=C/C/C(C)=C(/O)SC,19.1
C/C=C\C/C(C)=C(/O)SC,20.2

isomer,energy
C=C=C(C#N)C(C)(O)CC,0.0
C=C[C@@]1(C#N)O[C@@]1(C)CC,0.3
C=C=C1C(=N)OC1(C)CC,11.5